Calculated relative energies of isomers, kcal/mol (gas phase, no zero-point energy; best shapes found; ±0.6 kcal/mol)

| isomer | energy |
|---|---|
| N=C1N=CCN1 | 0.0 |
| N#CNCC=N | 14.1 |
| N=C=NCC=N | 20.4 |
| N#CN1CC1N | 28.6 |
| C=CNNC#N | 41.8 |

---

| isomer | energy |
|---|---|
| C=Cc1cc(C#N)co1 | 0.0 |
| C=CC#C/C(C#N)=C/O | 37.1 |
| CC=C=C=C(C#N)C=O | 40.8 |
| C=CC#CC(C#N)C=O | 42.5 |
| N#CC=C=C=CCC=O | 44.6 |
| C=CC1=C=C(C#N)CO1 | 66.8 |
| C=C=C=C1C(=N)C1C=O | 88.5 |

---

| isomer | energy |
|---|---|
| C[C@@H]1O[C@H](N)N(C)C1=S | 0.0 |
| C/N=C(\S)C(C)OC=N | 22.7 |
| CC1OCNN(C)C1=S | 32.5 |
| C=NN(C)C(=S)C(C)O | 37.6 |
| CC1=C([S-])[NH+](C)NCO1 | 63.7 |
| C[C@@H]1OCN=[N+](C)[C@H]1[S-] | 65.3 |

---

| isomer | energy |
|---|---|
| C=C(CBr)C(=C=O)C(=O)Cl | 0.0 |
| O=C(Cl)C(C(=O)Br)=C1CC1 | 16.2 |
| O=C(Cl)C1=C(Br)OC12CC2 | 36.1 |

---

| isomer | energy |
|---|---|
| CC(C)(S)O/C=C/C(F)Cl | 0.0 |
| C=C(F)C(Cl)OC(C)(C)S | 1.0 |
| CC(C)(S)O[C@@H]1C[C@]1(F)Cl | 13.8 |

---

| isomer | energy |
|---|---|
| CO[C@@H](/C=N/N)[C@@H](C)[SiH3] | 0.0 |
| CO/C(=C/NN)C(C)[SiH3] | 8.7 |
| CO[C@@H](/C=[NH+]/[NH-])[C@H](C)[SiH3] | 22.1 |

---

| isomer | energy |
|---|---|
| CC/C=C1\COBO1 | 0.0 |
| CCC1BOCC1=O | 20.3 |
| CCC1=C(O)COB1 | 21.0 |
| CCC(BOC)=C=O | 28.6 |
| CCC1BOC=C1O | 34.2 |
| BOCC(=O)/C=C/C | 45.2 |
| CCC1[BH2-][O+]=CC1=O | 63.5 |
| CCC=BOCC=O | 69.0 |

---

| isomer | energy |
|---|---|
| CPC(Cl)=C(C)C | 0.0 |
| CP1C(Cl)C1(C)C | 1.9 |
| C/P=C(/Cl)C(C)C | 2.8 |
| CC(C)=C=[PH](C)Cl | 18.4 |

---

| isomer | energy |
|---|---|
| BOC(C)CC#N | 0.0 |
| BOCCCC#N | 2.4 |
| [BH3-][O+]1CC1CC#N | 65.5 |

---

| isomer | energy |
|---|---|
| CC(C)C(=O)CSBr | 0.0 |
| C=C(C)C(O)(Br)CS | 7.7 |
| CC(C)=C(O)CSBr | 8.0 |